Computed reactant, transition state and product (gas phase, no zero-point energy; machine-learned potential, ±0.6 kcal/mol)

C=C(C)CC1=NCC1C → C=N/C(=C/C)CC(=C)C (ring opening)

Reactant (Å):
C -0.21 -2.42 0.94
C -0.57 -1.67 -0.11
C -2.00 -1.48 -0.52
C 0.46 -0.94 -0.94
C 0.33 0.54 -0.77
N 0.14 1.43 -1.68
C 0.15 2.51 -0.64
C 0.36 1.42 0.45
C 1.64 1.45 1.26
H -0.95 -2.93 1.54
H 0.83 -2.54 1.21
H -2.68 -2.01 0.15
H -2.26 -0.42 -0.52
H -2.16 -1.85 -1.53
H 0.33 -1.17 -2.00
H 1.46 -1.25 -0.64
H 0.99 3.19 -0.76
H -0.78 3.07 -0.60
H -0.51 1.29 1.10
H 1.77 0.52 1.81
H 1.62 2.27 1.98
H 2.50 1.60 0.61

Transition state (Å), 36 kcal/mol above it:
C 0.09 -2.41 0.81
C -0.37 -1.64 -0.18
C -1.80 -1.66 -0.62
C 0.52 -0.68 -0.92
C 0.15 0.75 -0.64
N -0.44 1.55 -1.51
C -0.07 2.77 -1.00
C 0.33 1.43 0.60
C 1.39 1.11 1.61
H -0.57 -3.09 1.35
H 1.13 -2.38 1.11
H -2.40 -2.33 -0.01
H -2.23 -0.66 -0.58
H -1.87 -1.99 -1.66
H 0.45 -0.85 -1.99
H 1.56 -0.84 -0.61
H 0.97 3.03 -0.97
H -0.77 3.61 -1.07
H -0.58 1.87 1.00
H 1.11 0.22 2.18
H 1.52 1.92 2.31
H 2.35 0.91 1.13

Product (Å), at 0 kcal/mol:
C 0.42 -2.55 0.44
C -0.13 -1.58 -0.28
C -1.58 -1.59 -0.66
C 0.68 -0.41 -0.77
C 0.14 0.92 -0.30
N -0.73 1.53 -1.24
C -0.54 2.76 -1.50
C 0.33 1.43 0.92
C 1.13 0.81 2.01
H -0.16 -3.40 0.79
H 1.47 -2.54 0.70
H -2.08 -2.47 -0.27
H -2.09 -0.70 -0.28
H -1.70 -1.57 -1.74
H 0.68 -0.40 -1.87
H 1.72 -0.53 -0.45
H 0.28 3.34 -1.06
H -1.22 3.26 -2.18
H -0.19 2.36 1.16
H 0.49 0.48 2.83
H 1.83 1.53 2.43
H 1.70 -0.05 1.67

Changing bonds at start, saddle and product (Å; atoms numbered as listed): C7–C8 1.55, 2.13, 2.89